Calculated reactions, lowest barriers found (gas phase, no zero-point energy; products apart)

# CCC(CC)=C(F)N=O
→ C/C=C(CC)/C(F)=N\O: Ea = 95 ± 3 kJ/mol   ΔE = -57 ± 3 kJ/mol  ([1,5] hydrogen shift)
→ C/C=C(CC)\C(F)=N/O: Ea = 98 ± 3 kJ/mol   ΔE = -58 ± 3 kJ/mol  ([1,5] hydrogen shift)
→ C=C(CC)/C(F)=N\OC: Ea = 257 ± 3 kJ/mol   ΔE = -13 ± 3 kJ/mol  ([1,5] shift of a group)
→ C/C=C(CC)\C(F)=N\O: Ea = 311 ± 3 kJ/mol   ΔE = -67 ± 3 kJ/mol  ([1,5] hydrogen shift)
# C=C(C)NCC
→ C[CH-][NH+]=C(C)C: Ea = 220 ± 2 kJ/mol   ΔE = +136 ± 2 kJ/mol  ([1,4] hydrogen shift)
→ C=C.CC(C)=N: Ea = 241 ± 2 kJ/mol   ΔE = +74 ± 2 kJ/mol  (loss of ethylene)
→ CCN=C(C)C: Ea = 258 ± 2 kJ/mol   ΔE = -10 ± 2 kJ/mol  ([1,3] hydrogen shift)
→ [CH-]=C(C)[NH2+]CC: Ea = 308 ± 2 kJ/mol   ΔE = +286 ± 2 kJ/mol  ([1,3] hydrogen shift)
→ C=C([CH2-])[NH2+]CC: Ea = 319 ± 2 kJ/mol   ΔE = +252 ± 2 kJ/mol  ([1,3] hydrogen shift)
→ C.C=NC(=C)C: Ea = 363 ± 9 kJ/mol   ΔE = +86 ± 2 kJ/mol  (loss of methane)
→ C=C(C)/N=C/C.[H][H]: Ea = 448 ± 2 kJ/mol   ΔE = +128 ± 2 kJ/mol  (loss of hydrogen)
# C=CCOC(=O)OCCCl
→ C=CCOC(=O)O.C=CCl: Ea = 221 ± 3 kJ/mol   ΔE = +66 ± 3 kJ/mol
→ C=CCOCCCl.O=C=O: Ea = 240 ± 3 kJ/mol   ΔE = -5 ± 3 kJ/mol  (loss of carbon dioxide)
→ C=C=C.O=C(O)OCCCl: Ea = 263 ± 3 kJ/mol   ΔE = +103 ± 3 kJ/mol
→ C=CCOC(=O)OC=C.Cl: Ea = 281 ± 3 kJ/mol   ΔE = +88 ± 3 kJ/mol  (loss of hydrogen chloride)
→ ClCCO[C@]12C[C@H](CO1)O2: Ea = 321 ± 3 kJ/mol   ΔE = +134 ± 3 kJ/mol
→ C=CC=O.O=COCCCl: Ea = 380 ± 3 kJ/mol   ΔE = +80 ± 3 kJ/mol